[R]CN=C=S with methyl vinyl ether (addition): calculated barriers for 6 substituents R (gas phase, electronic energies; relative to separate molecules; lowest routes found; ±3 kJ/mol)

R = carbamoyl: C=COC.NC(=O)CN=C=S → COCCC(=S)/N=C\C(N)=O

R,barrier relative to R = H / kJ/mol,reaction energy / kJ/mol
carbamoyl,-24,-30
fluoro,-16,-46
trifluoromethoxy,-10,-42
silyl,-9,-25
methylthio,-6,-50
H,0,-13
(R = H: 168 kJ/mol)